Calculated reactions, lowest barriers found (electronic energies, gas phase; relative to separate molecules; ±0.012 eV)

C=C=O.C=COC
  COC1CC(=O)C1   ΔE -0.95 eV; Ea = 0.88 eV  ([2+2] cycloaddition)
  COC1CCC1=O   ΔE -0.87 eV; Ea = 1.32 eV  ([2+2] cycloaddition)
  C#COC(C)OC   ΔE +0.51 eV; Ea = 1.77 eV  (addition)
  COC(C)C=C=O   ΔE -0.96 eV; Ea = 2.35 eV  (addition)
  C#COCCOC   ΔE +0.99 eV; Ea = 2.47 eV  (addition)